Loss of hydrogen bromide, calculated barrier and reaction energy (electronic energies, gas phase; products apart; closed-shell steps only; ±3 kJ/mol)

(barrier, reaction energy; kJ/mol)
CCNOC(O)(O)Br | Br.CCNOC(=O)O | 40 | -29
CO[C@@H](Br)[C@@H](C)O | Br.CO/C=C(\C)O | 171 | 102
CC(C)=C(CO)C(O)(O)Br | Br.CC(C)=C(CO)C(=O)O | 45 | -27
C/C(Br)=N/COCCO | Br.C=C=NCOCCO | 177 | 153
CC[C@@H](C)[C@H](F)Br | Br.CC/C(C)=C/F | 224 | 81
C[C@@H]1C[C@@H](Br)C=C1P | Br.CC1=C(P)C=CC1 | 137 | 75
C=C1CC(Br)NCO1 | Br.C=C1CC=NCO1 | 89 | 76
CC/C(=C\C(N)Br)CCO | Br.C/C=C(\C=C\N)CCO | 102 | 68
C[C@@]12C[C@@](C)(Br)[C@@H]1O2 | Br.C=C1C[C@@]2(C)O[C@@H]12 | 222 | 110
C=C(Br)CCC1C=NO1 | Br.C=C=CCC1C=NO1 | 292 | 137
CC(Br)N1C=NCC1 | Br.C=CN1C=NCC1 | 124 | 91
O=C=C1COC(Br)CO1 | Br.O=C=C1COC=CO1 | 177 | 79